Partners for COC(=O)COC(C)=O: lowest calculated barriers found (electronic energies, gas phase; reactants and products apart; closed-shell steps only; machine-learned potential)

| partner | products | barrier (eV) | reaction energy (eV) |
|---|---|---|---|
| hydroxyborane | COC(=O)COC(C)OBO | 0.64 ± 0.03 | -1.46 ± 0.03 |
| hydrogen chloride | COC(O)(Cl)COC(C)=O | 1.08 ± 0.03 | 0.21 ± 0.03 |
| formonitrile oxide | COC(=O)COC1(C)OC=NO1 | 1.09 ± 0.04 | -1.01 ± 0.04 |
| ozone | CC(=O)OCC(=O)OCOOO | 1.18 ± 0.09 | -2.11 ± 0.02 |
| hydroxylamine | CC(=O)OCC(=O)NO.CO | 1.62 ± 0.03 | 0.10 ± 0.03 |
| silane | COC(COC(C)=O)O[SiH3] | 1.69 ± 0.03 | -1.08 ± 0.03 |
| 1,3-butadiene | COC1(COC(C)=O)CC=CCO1 | 1.73 ± 0.02 | -0.37 ± 0.02 |
| phosphine | COC(O)(P)COC(C)=O | 2.49 ± 0.03 | 0.15 ± 0.03 |
| 1-methoxybutadiene | C=C(OCC(=O)OC)OC(/C=C/C)OC | 2.51 ± 0.03 | 0.69 ± 0.03 |
| trimethylamine | COC(=O)COC(C)(O)CN(C)C | 3.91 ± 0.04 | 0.03 ± 0.04 |